Computed reactions, easiest found (gas phase, electronic energies; products apart; closed-shell steps only)

**O/C=C(\O)[SiH2]C(O)CO**
→ O/C=C(\O)[SiH](O)CCO: Ea = 57.2 ± 0.6 kcal/mol; ΔE -48.5 ± 0.6 kcal/mol
→ O[C@@H]1CO[C@@H](O)[C@H](O)[SiH2]1: Ea = 62.7 ± 0.6 kcal/mol; ΔE -4.6 ± 0.6 kcal/mol
→ OC[C@@H]1O[C@H](O)[C@@H](O)[SiH2]1: Ea = 66.9 ± 0.6 kcal/mol; ΔE 0.4 ± 0.6 kcal/mol
→ O[C@@H]1CO[C@H](O)[C@@H](O)[SiH2]1: Ea = 67.0 ± 0.6 kcal/mol; ΔE -5.0 ± 0.6 kcal/mol
→ O=C[C@@H](O)[SiH2][C@H](O)CO: Ea = 70.3 ± 0.6 kcal/mol; ΔE -1.8 ± 0.6 kcal/mol
→ O/C=C(\O)[SiH2]OCCO: Ea = 71.8 ± 0.6 kcal/mol; ΔE -29.3 ± 0.6 kcal/mol
→ O=CCO.OC(=[SiH-])C=[OH+].[H][H]: Ea = 75.3 ± 0.6 kcal/mol; ΔE 73.3 ± 0.6 kcal/mol
→ O.OC=C=[SiH]C(O)CO: Ea = 81.0 ± 0.6 kcal/mol; ΔE 42.4 ± 0.6 kcal/mol
→ CO.O=C[SiH2]/C(O)=C/O: Ea = 98.2 ± 0.6 kcal/mol; ΔE 23.1 ± 0.6 kcal/mol

* * *

**C/C(N=S)=N/CC(C)C**
→ CC(=N/S)/N=C/C(C)C: Ea = 9.8 ± 2.1 kcal/mol; ΔE -22.6 ± 2.1 kcal/mol
→ C=N/C(C)=N\SC(C)C: Ea = 45.2 ± 2.1 kcal/mol; ΔE -18.9 ± 2.1 kcal/mol
→ C=C(N=[SH+])[N-]CC(C)C: Ea = 48.2 ± 2.1 kcal/mol; ΔE 35.4 ± 2.1 kcal/mol
→ C=CC.C=NC(C)N=S: Ea = 58.3 ± 2.1 kcal/mol; ΔE 31.5 ± 2.1 kcal/mol
→ C=C(N=S)NCC(C)C: Ea = 61.3 ± 2.1 kcal/mol; ΔE 4.5 ± 2.1 kcal/mol